Calculated reactions, lowest barriers found (gas phase, electronic energies; reactants and products apart; closed-shell steps only)

reaction, reaction energy, barrier (kcal/mol)
CC(=O)CC(=O)O.F -> CC(=O)CC(O)(O)F | -3.5 ± 0.6 | 33.1 ± 0.6
CC(=O)CC(=O)O.F -> CC(O)(F)CC(=O)O | -13.2 ± 0.6 | 33.4 ± 0.6
CC(=O)CC(=O)O.F -> C=C(C)O.O=C(O)F | 14.6 ± 0.6 | 40.7 ± 0.6
CC(=O)CC(=O)O.F -> CC(=O)CC(=O)F.O | 7.2 ± 0.6 | 41.0 ± 0.6
C/C=C/c1ccc(F)cc1 -> C[C@H]1C=C2C=CC(F)=C[C@@H]21 | 44.1 ± 0.7 | 60.1 ± 0.7
C=C(CN=N)C1(C)CN1 -> C=C(C)C1(C)CN1.N#N | -55.7 ± 0.6 | 11.9 ± 0.6
C=C(CN=N)C1(C)CN1 -> C=[NH+][C-](C)C(=C)CN=N | 13.5 ± 0.6 | 40.7 ± 0.6
C=C(CN=N)C1(C)CN1 -> C=C(CN=N)/C(C)=C\N | -16.4 ± 0.6 | 62.4 ± 0.6
C=C(CN=N)C1(C)CN1 -> C/C(C=N)=C(/C)CN=N | -18.5 ± 0.6 | 63.5 ± 2.1
C=C(CN=N)C1(C)CN1 -> C=C(CN=N)/C(C)=N/C | -13.2 ± 0.6 | 69.2 ± 0.7